Easiest reactions found, calculated (gas phase, electronic energies; products apart, ions in contact; closed-shell steps only)

product, barrier, reaction energy (kJ/mol)

From F[C@H](Br)[C@@H]1CN2CC1(F)C2
C[C@]1(F)C=NC[C@H]1[C@H](F)Br	242 ± 9	-115 ± 3
Br.F/C=C1\CN2CC1(F)C2	246 ± 3	93 ± 3  (loss of hydrogen bromide)
F.FC12CN(C/C1=C/Br)C2	296 ± 3	70 ± 3  (loss of hydrogen fluoride)
F[C@@H]1[C@H](Br)CN2CC1(F)C2	297 ± 3	-27 ± 3
FC[C@]12CN1C[C@H]2[C@H](F)Br	330 ± 3	54 ± 3
FC(Br)C1C[N+]23CC12C3.[F-]	364 ± 3	324 ± 3  (loss of fluoride)
F[C@@H]1CN2CC(F)(C2)[C@H]1Br	393 ± 3	-26 ± 3